Isomers by computed energy, kJ/mol (gas phase, electronic energies; best shapes found; ±3 kJ/mol)

CCC([SiH3])C(C)=S < CC(=S)C(C)C[SiH3] < C[C@H]1[C@@H]([SiH3])[C@]1(C)S
0, 7, 48

---

C[C@H]1C(=O)C(=N)O[C@]1(C)N < C=C1OC(=N)[C@H](ON)[C@@H]1C < C[C@H]1[C@@](C)(O)[C@]1(C#N)ON < CC(=O)C(C)C(=C=N)ON < CC(=O)[C@H](C)[C@@]1(ON)C=N1
0, 232, 277, 319, 347

---

CO/C(C)=C(\C)C=P < COC1(C)PC=C1C < CO[C@]1(C)P=C[C@@H]1C < CO[C@]1(C)P2C[C@]21C
0, 1, 12, 14

---

CNC1(F)CCC(=O)C1 < CC(=O)CC/C(C)=N\F < CC1(NF)CCC(=O)C1 < CC1(NF)C=C(O)CC1 < CC1(NF)CC=C(O)C1
0, 186, 188, 224, 232